Easiest reactions found, calculated (gas phase, no zero-point energy; products apart; closed-shell steps only)

From CN(C)COO

| product | barrier (kJ/mol) | reaction energy (kJ/mol) |
|---|---|---|
| C=O.CN(C)O | 169 ± 9 | -40 ± 2 |
| CN(C)C=O.O | 199 ± 9 | -305 ± 2 |
| CN(C)C[OH+][O-] | 213 ± 2 | 174 ± 2 |
| C1OO1.CNC | 274 ± 2 | 115 ± 2 |